Loss of hydrogen, calculated (gas phase, electronic energies; products apart; closed-shell steps only; ±0.5 kcal/mol)

(barrier, reaction energy; kcal/mol)
C#CCCO → C#CCC=O.[H][H]: 93, 27
NC(SS)/C(O)=N/CCl → NC(SS)C(=O)/N=C/Cl.[H][H]: 64, 29
C=C(CCS)[SiH2]N → C=C1CCS[SiH]1N.[H][H]: 43, -8
CN1NCN/C1=C\O → CN1NCN=C1C=O.[H][H]: 69, 16
O[SiH2]SC(F)(Cl)Cl → O=[SiH]SC(F)(Cl)Cl.[H][H]: 64, 45
CC[C@@H]1SB[C@H](O)[C@@H]1C → CC[C@@H]1SB2O[C@@H]2[C@@H]1C.[H][H]: 56, 46
CN/C(=C\N)CBr → CN/C(C=N)=C/Br.[H][H]: 102, 32
OC(S)OCF → O=C(S)OCF.[H][H]: 84, 9
BOC(C)(F)C(=C)C → C=C1CBOC1(C)F.[H][H]: 45, 8
CB(OCO)C(C)(C)C → CC(C)(C)B1COCO1.[H][H]: 115, 31
CC1=NCC(Cl)C1 → CC1=CC(Cl)C=N1.[H][H]: 71, 39
BOC(C)(F)C(=C)C → CC1=CBOC1(C)F.[H][H]: 38, 1